[1,5] hydrogen shift, calculated reaction energy and barrier (electronic energies, gas phase; closed-shell steps only; machine-learned potential)

reaction energy, barrier in kJ/mol
C=CC1=C(N)[C@@H](N)C[C@H]1O → C/C=C1\C(=N)[C@@H](N)C[C@H]1O: 10 ± 3, 139 ± 3
C=C=C(F)NCS → C=C/C(F)=[NH+]\C[S-]: 15 ± 2, 75 ± 2
CC1=CC(=O)C(C)OC1 → CC1=COC(C)C(O)=C1: 38 ± 2, 353 ± 2
C=C(/C=C\C)C(N)O → C=C/C=C(\C)C(N)O: -17 ± 2, 157 ± 2
C/C=N/c1ccoc1 → C=C/N=C1\[CH-][O+]=CC1: 225 ± 9, 424 ± 2
C/N=C1/N=C(Cl)SC1=O → C=Nc1nc(Cl)sc1O: 8 ± 3, 159 ± 3
C#C/C(CC(C)S)=C(\C)Cl → C=C=C(CC(C)S)C(=C)Cl: 12 ± 3, 232 ± 3
Cc1cc(O)[nH]c1C → CC1=CC(O)N=C1C: 45 ± 2, 213 ± 2
CCC1=CCC=C=N1 → CCC1=NC#CCC1: 93 ± 2, 253 ± 2
CO/C(C)=C(/N=C=O)OC#N → C=C(OC)/C(=N\C=O)OC#N: 32 ± 3, 206 ± 3